Isomers by computed energy, kcal/mol (gas phase, electronic energies; best shapes found; machine-learned potential, ±0.6 kcal/mol)

CNC(=O)C(N)C1CC1 < C/N=C(/O)C(N)C1CC1 < CN/C(O)=C(\N)C1CC1
0, 17, 25